Computed reactions, easiest found (gas phase, no zero-point energy; relative to separate molecules; products apart, ions in contact; from a machine-learned potential)

Start: C=COC.CC(=O)F

| product | barrier (kcal/mol) | reaction energy (kcal/mol) |
|---|---|---|
| COC(F)CC(C)=O | 36.7 ± 0.6 | -15.4 ± 0.6 |
| CO[C@@H]1C[C@@](C)(F)O1 | 40.8 ± 0.6 | -3.2 ± 0.6 |
| C=C(F)OC(C)OC | 41.3 ± 0.6 | 6.2 ± 0.6 |
| C=C(F)OCCOC | 57.7 ± 0.6 | 14.3 ± 0.6 |
| C=C(OC)C(C)=O.F | 63.5 ± 0.6 | 1.3 ± 0.6 |
| COC(C)(F)CC=O | 71.5 ± 0.6 | -11.3 ± 0.6 |
| COCCCC(=O)F | 85.6 ± 0.7 | -19.7 ± 0.6 |

---

Start: Nc1ccc(CC(=O)F)cc1.O=[O+][O-]

| product | barrier (kcal/mol) | reaction energy (kcal/mol) |
|---|---|---|
| NC1=C[C@@H]2OOO[C@]2(CC(=O)F)C=C1 | 10.4 ± 1.0 | -24.8 ± 1.0 |
| Nc1ccc(C(OOO)C(=O)F)cc1 | 20.0 ± 2.2 | -42.6 ± 1.0 |
| [NH2+]=C1C=CC(=CC(=O)F)C=C1.[O-]OO | 21.6 ± 2.2 | -0.6 ± 2.2 |
| Nc1ccc(CC(=O)F)cc1OOO | 33.5 ± 2.2 | -46.2 ± 1.0 |